Lowest calculated barriers found (electronic energies, gas phase; products apart; ±0.02 eV)

product, reaction energy, barrier (eV)

**C[C@@H](O)[C@H]1N=C1F**
C[C@@H](O)[C@H](F)C#N	-1.66	2.05
CC=O.FC1=CN1	2.42	2.43
C[C@H]1O[C@]2(F)N[C@H]12	0.08	2.52
C/C(O)=C\C(=N)F	-1.65	2.65
C/C=C1N=C\1F.O	0.97	3.36